Easiest reactions found, calculated (gas phase, electronic energies; relative to separate molecules; products apart, ions in contact; closed-shell steps only)

product, barrier, reaction energy (kcal/mol)

C[C@@H]1[C@@H](C)S[C@@H](N)C[C@H]1O
C[C@@H]1[C@@H](C)[NH2+][C@H]([S-])C[C@H]1O	67.5 ± 0.7	+21.7 ± 0.7
C[C@H]1C=C[C@H](N)S[C@@H]1C.O	73.8 ± 0.7	+14.2 ± 0.7
C[C@@H]1[C@@H](C)SC=C[C@H]1O.N	74.6 ± 0.7	+14.9 ± 0.7
CC1=CC[C@H](N)S[C@@H]1C.O	75.1 ± 0.7	+14.7 ± 0.7
CC[C@@H](C)S[C@@H](N)CC=O	91.0 ± 0.7	+13.2 ± 0.7

* * *

C/N=C\SCC(C)PC
C=C(C)PC.CNC=S	52.5 ± 0.6	+10.6 ± 0.6
CPC(C)CS.[C-]#[N+]C	62.9 ± 0.7	+23.3 ± 0.6
C=NC=S.CPC(C)C	71.2 ± 0.6	+22.0 ± 0.6
C/N=C\CC(CS)PC	86.9 ± 0.6	+6.6 ± 0.6

* * *

C=C1OC1(O)F
C=C(O)C(=O)F	17.2 ± 0.4	-41.8 ± 0.4
C=C1OC1=O.F	45.3 ± 0.4	+6.5 ± 0.4

* * *

CNC(=O)/N=C\CCl
CN/C(O)=N/C=C/Cl	32.0 ± 0.6	+12.8 ± 0.6
CNC1=[N+]=CCO1.[Cl-]	33.4 ± 0.6	+30.1 ± 0.6
C/N=C([O-])/[NH+]=C\CCl	45.5 ± 0.6	+29.5 ± 0.6
CNC(CCl)N=C=O	47.9 ± 0.6	+4.1 ± 0.6
CN.O=C=N/C=C/Cl	48.8 ± 0.6	+25.3 ± 0.6
C/N=C(O)\N=C/CCl	50.3 ± 0.6	+17.2 ± 0.6
C=N.O=C=NCCCl	54.7 ± 0.6	+21.6 ± 0.6

* * *

C=C1NC1O.OCC1CSC1
CC1=NC1O.OCC1CSC1	48.7 ± 0.8	-9.6 ± 0.8

* * *

C#C[C@H]1C(=O)S[C@H]1C
C=C=CC(=O)SC=C	50.1 ± 0.6	+5.8 ± 0.6
C#CC1=C(O)SC1C	81.0 ± 0.6	+15.4 ± 0.6

* * *

C[C@H]1CS[C@@H]1OC(=O)Cl
CC1=CSC1.O=C(O)Cl	38.8 ± 0.7	+17.1 ± 0.6
CC(C=O)CSC(=O)Cl	48.6 ± 0.6	-4.5 ± 0.6
C=CC.O=C(Cl)OC=S	61.4 ± 2.1	+27.4 ± 0.6

* * *

C=CC(=O)C(=C)NC
C=CC(=O)/C(C)=N\C	67.2 ± 0.6	+2.9 ± 0.6
C=C=NC.CC=C=O	76.5 ± 0.6	+36.5 ± 0.6
C#CNC.CC=C=O	82.6 ± 0.6	+52.4 ± 0.6